Isomers, calculated energies in eV (gas phase, electronic energies; best shapes found)

isomer,energy
CCNC(C)(CN)OCC,0.00
CCOC(CC)(CN)NC,0.18 ± 0.03
CCONC(C)(CC)CN,1.32 ± 0.03

---

isomer,energy
C/C(O)=[O+]/CC(F)F,0.00
CC(=O)[OH+]CC(F)F,0.84 ± 0.02
C=C([OH2+])OCC(F)F,1.97 ± 0.02

---

isomer,energy
CC1(C)SSP2CC21,0.00
C=C1CPSSC1C,0.24 ± 0.03
C[C@]12C[C@H]1CPSS2,0.69 ± 0.02
C[C@]1(S)C[C@H]1CP=S,1.12 ± 0.02

---

isomer,energy
COC(C)=O,0.00
COCC=O,1.31 ± 0.01
COC1CO1,1.98 ± 0.01

---

isomer,energy
O=C1OC(Cl)C=C1Cl,0.00
O=C1OC=CC1(Cl)Cl,0.39 ± 0.02
O=C/C=C(/Cl)C(=O)Cl,0.70 ± 0.02
O=CC1C(=O)C1(Cl)Cl,2.24 ± 0.03

---

isomer,energy
C=CC(=C)C(F)=S,0.00
F/C(S)=C1/C=CC1,0.73 ± 0.02
FC(=S)[C@@]12C[C@@H]1C2,0.82 ± 0.02
FCC1CC1=C=S,0.99 ± 0.02
FC1=C2CC2CS1,1.33 ± 0.02
C=CCC1=C(F)S1,1.93 ± 0.02

---

isomer,energy
N#C/N=C\CCl,0.00
N=C=N/C=C/Cl,0.20 ± 0.02
C=CN=C=NCl,1.54 ± 0.02

---

isomer,energy
CO/C=C\C(N)N=C=O,0.00
N=C1COC(/C=C/N)O1,0.03 ± 0.03
COC(/C=C/N)OC#N,0.74 ± 0.03

---

isomer,energy
C=COB(O)O,0.00
O=CCB(O)O,0.58 ± 0.02
OB(O)C1CO1,1.75 ± 0.02
OB1OCC1O,2.07 ± 0.02
OCC1OB1O,2.64 ± 0.02

---

isomer,energy
C=NC(C)(CS)C(=C)CC,0.00
C=NSC/C(C)=C(\C)CC,0.03 ± 0.03
C=NSC/C(C)=C(/C)CC,0.03 ± 0.03
C=C(CC)C1(C)CSN1C,0.51 ± 0.03